Isomers, calculated energies in kcal/mol (electronic energies, gas phase; best shapes found; from a machine-learned potential, ±0.6 kcal/mol)

CC1=N[C@H](Br)[C@H](C)O1 < C=CC(Br)NC(C)=O < CC1=NC(Br)CCO1 < C=C1N[C@H](Br)[C@H](C)O1 < C=C1NC(Br)CCO1 ≈ C=CC(Br)/N=C(\C)O < C=CC(Br)NC(=C)O
0, 2, 3, 12, 15, 15, 25